Loss of hydrogen chloride: 4 computed examples (gas phase, electronic energies; relative to the pair in contact; products in contact; ±0.6 kcal/mol)

barrier, reaction energy in kcal/mol
C[Si](C)(Cl)CC(F)(F)F.[OH3+] | C[Si](C)(F)C[C+](F)F.Cl.O | 34 | +9
C[Si](C)(Cl)CCCl.[OH3+] | Cl.O.[CH2+]C[Si](C)(C)Cl | 7 | +6
C[Si](C)(Cl)CC1CO1.[Br-] | C[Si]1(C)C=CCO1.Cl.[Br-] | 49 | -13
C[Si](C)(Cl)CO.[OH3+] | C[Si]1(C)C[OH+]1.Cl.O | 54 | -8